Computed reactions and barriers (gas phase, electronic energies; relative to separate molecules; products apart, ions in contact; closed-shell steps only; machine-learned potential)

reactant: C[C@@:1]1(C=[O:2])C[C@@H:3]1[OH:4]
product: C/[C:1](=C/[OH:2])C[CH:3]=[O:4]
bonds: broken C1–C3, O4–H5; formed O2–H5
barrier: 47 ± 1 kJ/mol
reaction energy: -33 ± 1 kJ/mol

reactant: C[C@@:1]1(C=O)[CH2:2][C@@H:3]1O
product: C[CH:1](C=O)/[CH:2]=[CH:3]/O
bonds: broken C1–C3, C2–H4; formed C1–H4
barrier: 258 ± 1 kJ/mol
reaction energy: -21 ± 1 kJ/mol

reactant: C[C@@]1([CH:1]=[O:2])C[C@@H]1[OH:3]
product: C[C@@]12C[C@@H]1[O:3][C@@H:1]2[OH:2]
bonds: broken O3–H4; formed C1–O3, O2–H4
barrier: 264 ± 1 kJ/mol
reaction energy: 81 ± 1 kJ/mol

reactant: C[C@@]1(C=O)[CH2:1][C@@H:2]1[OH:3]
product: CC(C=O)([CH3:1])[CH:2]=[O:3]
bonds: broken C1–C2, O3–H4; formed C1–H4
barrier: 312 ± 2 kJ/mol
reaction energy: -55 ± 1 kJ/mol

reactant: C[C@@]1(C=O)[CH2:1][C@@H:2]1[OH:3]
product: CC1(C=O)[CH:1]=[CH:2]1.[OH2:3]
bonds: broken C1–H4, C2–O3; formed O3–H4
barrier: 319 ± 1 kJ/mol
reaction energy: 156 ± 1 kJ/mol

* * *

reactant: Nc1ccc(C[C:1]#[N:2])cc1.[NH3:3]
product: Nc1ccc(C[C:1](=[NH:2])[NH2:3])cc1
bonds: broken N3–H4; formed C1–N3, N2–H4
barrier: 232 ± 3 kJ/mol
reaction energy: -44 ± 3 kJ/mol

reactant: N#CCc1ccc(N)[cH:2][cH:1]1.[NH3:3]
product: N#CCC1=CC=C(N)[CH2:2][CH:1]1[NH2:3]
bonds: broken N3–H4; formed C1–N3, C2–H4
barrier: 276 ± 3 kJ/mol
reaction energy: 60 ± 3 kJ/mol

reactant: N#CC[c:1]1ccc(N)c[cH:2]1.[NH3:3]
product: N#CC[C@@H:1]1C=CC(N)=C[C@H:2]1[NH2:3]
bonds: broken N3–H4; formed C1–H4, C2–N3
barrier: 289 ± 3 kJ/mol
reaction energy: 75 ± 3 kJ/mol

reactant: N#CCc1cc[c:1](N)[cH:2]c1.[NH3:3]
product: N#CCC1=C[CH2:2][C:1](N)([NH2:3])C=C1
bonds: broken N3–H4; formed C1–N3, C2–H4
barrier: 299 ± 3 kJ/mol
reaction energy: 79 ± 3 kJ/mol

reactant: N#CC[c:1]1ccc(N)c[cH:2]1.[NH3:3]
product: N#CC[C:1]1([NH2:3])C=CC(N)=C[CH2:2]1
bonds: broken N3–H4; formed C1–N3, C2–H4
barrier: 313 ± 3 kJ/mol
reaction energy: 67 ± 3 kJ/mol

* * *

reactant: CC/[N:2]=[C:3](/C)S.C[C@]1(O)N[C@@H]1[SH:1]
product: CC[NH:2][C@@:3](C)(S)[S:1][C@H]1N[C@]1(C)O
bonds: broken S1–H4; formed S1–C3, H4–N2
barrier: 83 ± 4 kJ/mol
reaction energy: -49 ± 4 kJ/mol

reactant: CC/[N:2]=[C:3](/C)S.C[C@@]1(O)[C@@H](S)[NH:1]1
product: CC[NH:2][C@@:3](C)(S)[N:1]1[C@H](S)[C@@]1(C)O
bonds: broken N1–H4; formed N1–C3, H4–N2
barrier: 184 ± 4 kJ/mol
reaction energy: -30 ± 4 kJ/mol

* * *

reactant: C1C2=[C:2]3N=[CH:3][C:4]123.CC(F)N[NH2:1]
product: C1C2=[C:4]1[CH2:3][N+]#[C:2]2.CC(F)N[NH-:1]
bonds: broken N1–H5, C2–C4; formed H5–C3
barrier: 170 ± 9 kJ/mol
reaction energy: 64 ± 9 kJ/mol

* * *

reactant: F/C=[C:2](\[OH:1])[F:3]
product: FC=[C:2]=[O:1].[FH:3]
bonds: broken O1–H4, C2–F3; formed F3–H4
barrier: 233 ± 2 kJ/mol
reaction energy: 76 ± 2 kJ/mol

reactant: F/C([OH:1])=[CH:2]/F
product: FC(=[O:1])[CH2:2]F
bonds: broken O1–H3; formed C2–H3
barrier: 265 ± 1 kJ/mol
reaction energy: -103 ± 1 kJ/mol

reactant: O/[C:1]([F:2])=[CH:3]\F
product: O[C:1]#[C:3]F.[FH:2]
bonds: broken C1–F2, C3–H4; formed F2–H4
barrier: 380 ± 1 kJ/mol
reaction energy: 224 ± 2 kJ/mol

* * *

reactant: C/C([O-])=[CH:1]\C(=O)CC#[C:2]C
product: CC(=O)[CH:1]1C(=O)C[C-]=[C:2]1C
bonds: formed C1–C2
barrier: 133 ± 2 kJ/mol
reaction energy: 71 ± 2 kJ/mol

reactant: CC#[C:2]CC(=O)/[CH:1]=C(\C)[O-]
product: C/[C-]=[C:2]1/CC(=O)[CH:1]1C(C)=O
bonds: formed C1–C2
barrier: 189 ± 2 kJ/mol
reaction energy: 178 ± 2 kJ/mol